Substituent effects on [R]C1CC1=O, computed (gas phase, electronic energies; closed-shell steps only; lowest routes found)

R = 4-chlorophenyl: O=C1CC1c1ccc(Cl)cc1 → C=C(C=O)c1ccc(Cl)cc1

barrier, kcal/mol
O=C1CC1F → C=C(F)C=O: 56.1 ± 0.4
CSC1CC1=O → C=C(C=O)SC: 62.1 ± 0.4
NC1CC1=O → C=C(N)C=O: 62.3 ± 0.4
Nc1ccc(C2CC2=O)cc1 → C=C(C=O)c1ccc(N)cc1: 64.8 ± 0.8
COc1ccc(C2CC2=O)cc1 → C=C(C=O)c1ccc(OC)cc1: 66.4 ± 0.5
O=C1CC1c1cccs1 → C=C(C=O)c1cccs1: 66.9 ± 0.7
Cc1ccc(C2CC2=O)cc1 → C=C(C=O)c1ccc(C)cc1: 67.7 ± 0.5
O=C1CC1c1ccco1 → C=C(C=O)c1ccco1: 68.1 ± 0.4
O=C1CC1c1ccc(F)cc1 → C=C(C=O)c1ccc(F)cc1: 68.2 ± 0.8
O=C1CC1c1ccc(Cl)cc1 → C=C(C=O)c1ccc(Cl)cc1: 68.9 ± 0.8
O=C1CC1C1CC1 → C=C(C=O)C1CC1: 69.6 ± 0.3
CP(C)C1CC1=O → C=C(C=O)P(C)C: 69.7 ± 0.5
C=C(C)C1CC1=O → C=C(C)C(=C)C=O: 70.2 ± 0.3
O=C1CC1c1ccc(C(F)(F)F)cc1 → C=C(C=O)c1ccc(C(F)(F)F)cc1: 70.4 ± 1.0
N#Cc1ccc(C2CC2=O)cc1 → C=C(C=O)c1ccc(C#N)cc1: 70.9 ± 0.8
O=C1CC1c1ccncc1 → C=C(C=O)c1ccncc1: 71.9 ± 0.7
CC(C)(C)C1CC1=O → C=C(C=O)C(C)(C)C: 73.6 ± 0.4
C#CC1CC1=O → C#CC(=C)C=O: 74.2 ± 0.2
O=C1CC1CCO → C=C(C=O)CCO: 74.9 ± 0.3
CC(=O)CC1CC1=O → C=C(C=O)CC(C)=O: 76.5 ± 0.3
COCC1CC1=O → C=C(C=O)COC: 76.6 ± 0.3